Loss of ammonia: 6 computed examples (gas phase, no zero-point energy; products apart; closed-shell steps only; from a machine-learned potential, ±3 kJ/mol)

barrier, reaction energy in kJ/mol
CCC(NN)C(=O)CN → CCC(=N)C(=O)CN.N: 260, -55
CC[C@@](C)(N)[C@H](C)F → C/C=C(\C)C(C)F.N: 314, 68
NCC1CCC(=O)N1 → C=C1CCC(=O)N1.N: 308, 44
NC1SC(=O)O/C1=C/O → N.O=Cc1csc(=O)o1: 126, 24
C/N=C(/OC)C(C)CN → C=C(C)/C(=N\C)OC.N: 274, 57
C=C(O)C#CC(N)CCC → C=C(O)C#C/C=C/CC.N: 314, 48